Isomers, calculated energies in kJ/mol (electronic energies, gas phase; best shapes found; machine-learned potential)

C=C1OC(=O)C(=N)S1  0
CC(=S)OC(=O)C#N  27 ± 2
C=C(S)OC(=O)C#N  57 ± 2
CC(=O)SN=C=C=O  188 ± 2

C/C=C1/N=C[C@]2(F)C(O)=C[C@H]12  0
C/C=C1/NC=C(F)C1C#CO  126 ± 3
C=C[C@]12N[C@H]1[C@@H](F)[C@H]2C#CO  223 ± 3

O=CN1C=CNC=C1  0
C1=C[C@H]2N=C[C@@H](N1)O2  46 ± 6
O=C[N+]1=CCN=C[CH-]1  115 ± 6

CC(=S)/C(F)=C(/F)CCl  0
CC1=C(F)C(F)(CCl)S1  1 ± 3
C/C(S)=C(F)/C(F)=C/Cl  8 ± 3
C[C@H]1S[C@]1(F)/C(F)=C\Cl  12 ± 3
C=C(F)/C(F)=C(/C)SCl  14 ± 3
C/C(S)=C(F)/C(F)=C\Cl  16 ± 3
F/C(=C1/CS1)C(F)CCl  34 ± 3

C=C1CON=C1Cl  0
O=NC(Cl)=C1CC1  169 ± 2
O/N=C(/Cl)C1=CC1  178 ± 2
O=NC#CCCCl  196 ± 2

C1=CN(c2ccccc2)C=CN1  0
C1=NCC=[N+](c2ccccc2)[CH-]1  58 ± 4
C1=CC[C@]2(C=C1)[C@@H]1C=NC=CN12  157 ± 4